Calculated relative energies of isomers, kcal/mol (gas phase, electronic energies; best shapes found)

isomer,energy
C=CN(C)/C(C)=N\C(N)=O,0.0
CC1=NC(=N)OC(C)N1C,1.3 ± 0.7
C=C1NC(=N)OC(C)N1C,7.3 ± 0.7
C=[N+]1[C-](C)N=C(N)OC1C,33.2 ± 0.7

isomer,energy
CP1CCC1(C)O,0.0
C=CC(C)=[PH](C)O,7.7 ± 0.5
C=CC(C)(O)PC,7.8 ± 0.5

isomer,energy
C[C@@H]1CC(C)(C)C[C@@H]1N,0.0
CCCC(C)(C)CC=N,10.8 ± 0.6
C[C-]1CC(C)(C)CC1[NH3+],86.1 ± 0.6

isomer,energy
C/C(=C/N)C(C)(N)ON,0.0
C[C@@H](C=N)[C@](C)(N)ON,0.1 ± 0.6
C[C@]1(CN)NO[C@@]1(C)N,4.5 ± 0.6

isomer,energy
CC[C@@H](S)[C@](N)(S)N=O,0.0
CC[C@@H](S)[C@](N)([S-])[NH+]=O,9.7 ± 0.6
CC[C@@H](S)[C@]([NH3+])([S-])N=O,14.6 ± 0.6
CCC(=[SH+])C(N)(S)N[O-],26.0 ± 0.6

isomer,energy
CC(=O)CC(=O)C(=O)O,0.0
O=CCCC(=O)C(=O)O,4.3 ± 0.4
C=CCOC(=O)C(=O)O,13.4 ± 0.4
O=C(O)C(=O)/C=C/CO,18.8 ± 0.4
O=C(O)C(=O)/C=C\CO,19.7 ± 0.4
C=C(OCC=O)C(=O)O,26.8 ± 0.4
O=C(O)/C(O)=C/C1CO1,30.5 ± 0.4
O=C(O)C(=O)CC1CO1,31.2 ± 0.4